Calculated barriers (gas phase, electronic energies; from a machine-learned potential)

CC(=[O:1])[CH:2]1C=[CH:3]1 → Cc1[o:1][cH:3]c[cH:2]1 ([1,3] shift of a group): broken C2–C3; formed O1–C3; activation energy 1.73 ± 0.09 eV

O=C(C1[CH:2]=[CH:3]1)[CH3:1] → O=C1[C@H]2[C@@H:2]([CH2:1]1)[CH2:3]2 (rearrangement): broken C1–H4; formed C1–C2, C3–H4; activation energy 2.52 ± 0.09 eV

C1=CC1C([CH3:1])=[O:2] → C1=CC1C(=[CH2:1])[OH:2] ([1,3] hydrogen shift): broken C1–H3; formed O2–H3; activation energy 2.93 ± 0.01 eV

CC([CH:1]1C=C1)=[O:2] → CC(=[C:1]1C=C1)[OH:2] ([1,3] hydrogen shift): broken C1–H3; formed O2–H3; activation energy 3.22 ± 0.01 eV